Isomers, calculated energies in kcal/mol (gas phase, no zero-point energy; best shapes found)

O=C1C(=C=S)COC1Br  0.0
C=C(C(=O)C=O)C(=S)Br  5.5 ± 0.6
OC1=C(Br)OCC1=C=S  18.9 ± 0.6
O=CC(Br)OC=C=C=S  31.9 ± 0.7
S=C1OC2=C1COC2Br  45.5 ± 0.6
[O-]C1=C(Br)OCC1C#[S+]  50.4 ± 2.1